Calculated barriers (electronic energies, gas phase; relative to separate molecules; from a machine-learned potential, ±0.03 eV)

reactant: C=P.CC(=O)NCS(=O)(=O)Cl
product: CPOS(=O)(Cl)=CNC(C)=O
barrier: 1.70 eV